Isomers, calculated energies in kcal/mol (gas phase, electronic energies; best shapes found; machine-learned potential, ±0.6 kcal/mol)

| isomer | energy |
|---|---|
| CC(Cl)(CC=N)c1nn[nH]n1 | 0.0 |
| CC(Cl)C/C=N\c1nnn[nH]1 | 1.9 |
| CC(Cl)C/C=[NH+]\[c-]1nnnn1 | 20.8 |

| isomer | energy |
|---|---|
| C/N=C1\C[C@@H](CS)N[C@H]1C | 0.0 |
| C/N=C(\C/C=C/S)C(C)N | 14.9 |
| CN/C(=C/C=C/S)C(C)N | 15.1 |
| C/N=C(\CCC=S)C(C)N | 15.2 |
| CN[C@@]1([C@@H](C)N)C[C@@H]1C=S | 24.9 |

| isomer | energy |
|---|---|
| CC#C/C=C\C=S | 0.0 |
| CC1=C=CC=CS1 | 2.7 |
| CC1=C2C=CC2S1 | 25.2 |

| isomer | energy |
|---|---|
| CC1=NCC(C)=C1S | 0.0 |
| C=C1NCC(C)=C1S | 8.0 |
| C=C1CNC(C)=C1S | 8.4 |
| C=C1CN[C@@]2(C)S[C@@H]12 | 12.1 |
| CC(=N)C(S)=C1CC1 | 35.4 |

| isomer | energy |
|---|---|
| C=C(C=N)[C@H](F)S[C@@H](N)O | 0.0 |
| N[C@H]1OC2(CNC2)[C@H](F)S1 | 2.2 |
| N[C@@H](O)S[C@@H](F)C1=CNC1 | 20.8 |

| isomer | energy |
|---|---|
| C[C@@H]1CS[Si@@H](C)C1 | 0.0 |
| C[C@@H]1CS[Si@H](C)C1 | 0.1 |
| C[SiH]1CCCCS1 | 0.8 |
| CS[Si]1(C)CCC1 | 14.5 |
| C=CC[SiH](C)SC | 20.2 |

| isomer | energy |
|---|---|
| C[C@@H]1OCSS[C@H]1Br | 0.0 |
| CC1(CBr)OCSS1 | 1.0 |
| C[C@H](OC=S)[C@@H](S)Br | 10.2 |
| C=CC(Br)SSCO | 13.8 |
| CC(OCS)C(=S)Br | 19.1 |
| CC(C=S)OCSBr | 24.4 |
| C/C(=C\Br)OC[SH]=S | 42.0 |

| isomer | energy |
|---|---|
| FC1CC(=S)C1 | 0.0 |
| C=CC[C]SF | 28.5 |
| FS[C@]12C[C@H]1C2 | 33.8 |

| isomer | energy |
|---|---|
| CC1=C(C)C(=O)SC1 | 0.0 |
| C=C1C(=O)SCC1C | 9.8 |
| CC(=C=O)/C(C)=C/S | 36.0 |
| CC(=C=O)/C(C)=C\S | 38.5 |
| CC(=C=O)C(C)C=S | 40.8 |
| C[C@@H]1C(=S)[C@@]1(C)C=O | 51.3 |

| isomer | energy |
|---|---|
| CC#CC1=C(C)C(=O)CC1C | 0.0 |
| CC#CC(=C/C)/C(C)=C\C=O | 28.8 |
| CC#CC1=C(C)[C@@H]2O[C@@H]2[C@@H]1C | 33.3 |
| CC#C[C@]12C[C@H]1[C@@H]1O[C@@H]1[C@@H]2C | 43.9 |